Calculated reactions, lowest barriers found (electronic energies, gas phase; reactants and products apart; ±3 kJ/mol)

CC(O)C#CONS

| product | barrier (kJ/mol) | reaction energy (kJ/mol) | kind |
|---|---|---|---|
| CC(O)C(=C=O)[SH]=N | 8 | -182 | [2,3] sigmatropic shift |

C[C@](N)(BNF)[C@@](C)(F)ON

| product | barrier (kJ/mol) | reaction energy (kJ/mol) | kind |
|---|---|---|---|
| C/C(N)=C(/C)F.NOBNF | 145 | -8 |  |
| C[C@](F)(ON)[C@@](C)(N)B(N)F | 196 | -432 |  |
| CC(F)(ON)C(=[NH2+])C[BH2-]NF | 204 | 121 |  |
| B=N[C@](C)(N)[C@@](C)(F)ON.F | 234 | -134 | loss of hydrogen fluoride |

N=CCF.O=NC1=CC1

| product | barrier (kJ/mol) | reaction energy (kJ/mol) | kind |
|---|---|---|---|
| FC[C@H]1N[C@@H]2CC2=NO1 | 43 | -197 | [4+2] cycloaddition |
| O/N=C1/CC1/N=C/CF | 45 | -223 | addition |
| N=C(CF)C1C/C1=N/O | 139 | -263 | addition |

C#CC(=C)CN(O)OC

| product | barrier (kJ/mol) | reaction energy (kJ/mol) | kind |
|---|---|---|---|
| C#CC(=C)CN=O.CO | 166 | -14 | loss of methanol |

CN(C)C(C)(O)CO

| product | barrier (kJ/mol) | reaction energy (kJ/mol) | kind |
|---|---|---|---|
| CC(=O)CO.CNC | 145 | 46 | loss of dimethylamine |
| C.CN(C)C(=O)CO | 301 | -26 | loss of methane |
| CC(=O)N(C)C.CO | 313 | 4 | loss of methanol |

CC1C[SiH2]C1.PCNCBr

| product | barrier (kJ/mol) | reaction energy (kJ/mol) | kind |
|---|---|---|---|
| CC(C)C[SiH2]N(CP)CBr | 159 | -159 |  |
| CC(C)C[SiH2]C(Br)NCP | 307 | -103 |  |